Computed reactions, easiest found (electronic energies, gas phase; products apart; closed-shell steps only; from a machine-learned potential)

Reactions of O[C@@H](/C=C/[C@@H]1CO1)C1CCC1
→ O=CC/C=C/C(O)C1CCC1: barrier 217 ± 9 kJ/mol, reaction energy -89 ± 2 kJ/mol
→ C=[O+][CH-]/C=C/C(O)C1CCC1: barrier 234 ± 2 kJ/mol, reaction energy 157 ± 2 kJ/mol  (ring opening)
→ C(/C=C/C1CO1)=C1CCC1.O: barrier 308 ± 2 kJ/mol, reaction energy 38 ± 2 kJ/mol  (loss of water)
→ OCC=C=CC(O)C1CCC1: barrier 309 ± 2 kJ/mol, reaction energy 3 ± 2 kJ/mol
→ C1CCC1.O=C/C=C/C1CO1: barrier 369 ± 2 kJ/mol, reaction energy 56 ± 2 kJ/mol

---

Reactions of O=CC(O)/C=C/CF
→ O=CC(/C=C/O)CF: barrier 237 ± 2 kJ/mol, reaction energy -2 ± 2 kJ/mol  ([1,3] shift of a group)
→ O[C@@H]1O[C@H]1/C=C/CF: barrier 249 ± 2 kJ/mol, reaction energy 67 ± 2 kJ/mol
→ O/C=C(O)\C=C\CF: barrier 297 ± 2 kJ/mol, reaction energy 27 ± 2 kJ/mol  ([1,3] hydrogen shift)
→ C#CCF.O/C=C/O: barrier 306 ± 2 kJ/mol, reaction energy 222 ± 2 kJ/mol
→ O=C[C@@H]1O[C@H]1CCF: barrier 318 ± 2 kJ/mol, reaction energy 46 ± 2 kJ/mol
→ C=C=CC(O)C=O.F: barrier 320 ± 2 kJ/mol, reaction energy 97 ± 2 kJ/mol  (loss of hydrogen fluoride)
→ C=O.O=C/C=C/CF: barrier 426 ± 2 kJ/mol, reaction energy 85 ± 2 kJ/mol  (loss of formaldehyde)